Calculated reactions (gas phase, electronic energies; relative to separate molecules; from a machine-learned potential, ±0.8 kcal/mol)

reactant: CB1C[CH:4]=C[CH2:3]1.CSC(=N)[C:2]#[CH:1]
product: CSC(=N)[C:2](=[CH2:1])[CH:4]1C=[CH:3]B(C)C1
bonds: broken C3-H5; formed C1-H5, C2-C4
reaction energy: -45.4 kcal/mol
barrier: 25.7 kcal/mol

reactant: CB1C[CH:4]=C[CH2:3]1.CSC(=N)[C:2]#[CH:1]
product: CSC(=N)/[CH:2]=[CH:1]/[CH:4]1C=[CH:3]B(C)C1
bonds: broken C3-H5; formed C1-C4, C2-H5
reaction energy: -44.7 kcal/mol
barrier: 26.6 kcal/mol

reactant: C#C[C:1](SC)=[NH:2].CB1C[CH:4]=C[CH2:3]1
product: C#C[C@@H:1](SC)[NH:2][C@@H:4]1C=[CH:3]B(C)C1
bonds: broken C3-H5; formed C1-H5, N2-C4
reaction energy: -10.4 kcal/mol
barrier: 40.9 kcal/mol